Easiest reactions found, calculated (gas phase, electronic energies; reactants and products apart; closed-shell steps only; machine-learned potential)

Reactant: CC(N)/C(=C\CN)CN
Product: C/C=C(/C=C\N)CN.N
Barrier: 2.10 ± 0.03 eV
Reaction energy: 0.14 ± 0.03 eV

Reactant: CC(N)/C(=C\CN)CN
Product: CC(N)/C(=[C-]\C[NH3+])CN
Barrier: 2.98 ± 0.03 eV
Reaction energy: 2.72 ± 0.03 eV


Reactant: N#CC1=NNCN1
Product: C=[NH+][C-](C#N)N=N
Barrier: 2.24 ± 0.02 eV
Reaction energy: 1.28 ± 0.02 eV

Reactant: N#CC1=NNCN1
Product: N#CC1=N[NH2+]C[N-]1
Barrier: 2.39 ± 0.02 eV
Reaction energy: 0.91 ± 0.02 eV

Reactant: N#CC1=NNCN1
Product: N#CC1=[NH+]C[N-]N1
Barrier: 2.85 ± 0.02 eV
Reaction energy: 1.04 ± 0.02 eV

Reactant: N#CC1=NNCN1
Product: N#C[C-]1N=NC[NH2+]1
Barrier: 2.86 ± 0.02 eV
Reaction energy: 1.55 ± 0.02 eV

Reactant: N#CC1=NNCN1
Product: N#C[C-]1NNC=[NH+]1
Barrier: 3.23 ± 0.02 eV
Reaction energy: 1.82 ± 0.02 eV


Reactant: C#CC(C)OCC(C)C
Product: C=C=CC.CC(C)C=O
Barrier: 2.00 ± 0.02 eV
Reaction energy: 0.15 ± 0.02 eV

Reactant: C#CC(C)OCC(C)C
Product: CC(C)COC1=CC1C
Barrier: 3.78 ± 0.09 eV
Reaction energy: 0.72 ± 0.02 eV


Reactant: CC(C)/C(=C\F)NC(C)(C)C
Product: C=C(C)C.CC(C)C(=N)CF
Barrier: 2.29 ± 0.03 eV
Reaction energy: 0.48 ± 0.03 eV


Reactant: CC/C(O)=C/O.CC/C=C(/N)S
Product: CC[C@@H](C(N)=S)[C@](O)(CC)CO
Barrier: 1.05 ± 0.04 eV
Reaction energy: -1.64 ± 0.04 eV


Reactant: C#CC(CC)(CC)N=C
Product: C#N.C=C=C(CC)CC
Barrier: 1.83 ± 0.03 eV
Reaction energy: 0.01 ± 0.03 eV

Reactant: C#CC(CC)(CC)N=C
Product: C#C/C(CC)=N\C.C=C
Barrier: 2.37 ± 0.03 eV
Reaction energy: 0.98 ± 0.03 eV

Reactant: C#CC(CC)(CC)N=C
Product: C=C.C=C=C(CC)N=C
Barrier: 2.61 ± 0.03 eV
Reaction energy: 1.10 ± 0.03 eV

Reactant: C#CC(CC)(CC)N=C
Product: C#CC1(CC)CCCN1
Barrier: 4.01 ± 0.03 eV
Reaction energy: -0.53 ± 0.03 eV


Reactant: O=C1OCO[C@@H]2[SiH2][C@H]12
Product: O=C=CC1OCO[SiH2]1
Barrier: 1.08 ± 0.02 eV
Reaction energy: -1.04 ± 0.02 eV

Reactant: O=C1OCO[C@@H]2[SiH2][C@H]12
Product: O=C1C=C([SiH3])OCO1
Barrier: 1.88 ± 0.02 eV
Reaction energy: -0.78 ± 0.03 eV

Reactant: O=C1OCO[C@@H]2[SiH2][C@H]12
Product: OC1=C2[SiH2]C2OCO1
Barrier: 2.79 ± 0.03 eV
Reaction energy: 1.10 ± 0.02 eV

Reactant: O=C1OCO[C@@H]2[SiH2][C@H]12
Product: O=CO[C@@H]1[SiH2][C@@H]1C=O
Barrier: 3.02 ± 0.02 eV
Reaction energy: 0.20 ± 0.02 eV


Reactant: C/C(=C/P)OC(F)=C=O
Product: C/C(=C/[PH-])OC(F)C#[O+]
Barrier: 1.02 ± 0.03 eV
Reaction energy: 0.58 ± 0.09 eV

Reactant: C/C(=C/P)OC(F)=C=O
Product: CC1=CPC(F)(C=O)O1
Barrier: 1.06 ± 0.03 eV
Reaction energy: -1.97 ± 0.03 eV